Isomers by computed energy, eV (gas phase, electronic energies; best shapes found)

C/[N+]([O-])=C\C(=O)Cl  0.00
CO/N=C\C(=O)Cl  0.17 ± 0.02
COC1(Cl)C=NO1  1.20 ± 0.02
CO/C(Cl)=C\N=O  1.29 ± 0.02
COC(Cl)=C=NO  1.71 ± 0.02

---

C=CC(N)[O-]  0.00
[CH2-]C(N)C=O  0.71 ± 0.02
C=[C-]C(N)O  0.98 ± 0.02

---

NC(F)C(=O)/N=C/C=O  0.00
NC(F)C(=O)N=C=CO  0.99 ± 0.03
NC(F)C(=O)[NH+]=C=C[O-]  1.36 ± 0.03
NC(F)C(O)=[N+]=C=C[O-]  1.73 ± 0.03

---

FC(F)CPOc1ccccc1  0.00
FC1(F)CPOC12C=CC=CC2  0.61 ± 0.04
FC(F)CPOC1=CC=C=CC1  3.34 ± 0.04

---

CPCC#N  0.00
C=C=NPC  0.94 ± 0.02
CPC=C=N  1.03 ± 0.02
CP1CC1=N  1.22 ± 0.02
C=[PH](C)C#N  1.52 ± 0.02

---

NC(=O)CPc1ccco1  0.00
N=C(O)CPc1ccco1  0.56 ± 0.03
NC(=O)C/P=C1/CC=CO1  0.61 ± 0.03
N=C1CPC2(CC=CO2)O1  0.80 ± 0.03
NC(=O)[C@H]1P[C@]12C=CCO2  0.92 ± 0.03
NC1=CPC2(CC=CO2)O1  1.05 ± 0.03
NC(=O)CP=C=C/C=C\O  1.26 ± 0.03